[1,3] hydrogen shift, calculated (electronic energies, gas phase; closed-shell steps only; ±0.03 eV)

(barrier, reaction energy; eV)
- N=CC(N)(N)CC(=N)O → N=CC(N)(N)CC(N)=O: 1.60, -0.54
- CC(=O)[C@H]1O[C@@H]1C(N)=O → C=C(O)[C@H]1O[C@@H]1C(N)=O: 2.98, +0.33
- C=C(C)C(C)(Cl)OCC=S → C=C(C)C(C)(Cl)O/C=C/S: 2.43, -0.06
- C=C1NNCOC1=O → CC1=NNCOC1=O: 2.85, -0.54
- CC(=C=NC(=N)O)C(C)CO → CC(=C=NC(N)=O)C(C)CO: 1.60, -0.75
- CCN1N=CCC1C=O → CCN1N=CC/C1=C\O: 3.20, +0.32